[R]CC=O with formic acid (addition): calculated barriers for 9 substituents R (electronic energies, gas phase; relative to separate molecules; lowest routes found)

R = isopropyl: CC(C)CC=O.O=CO → CC(C)CC(O)OC=O

R,barrier / kJ/mol,reaction energy / kJ/mol
methoxycarbonyl,33 ± 2,-60 ± 2
H,34 ± 1,-57 ± 1
isopropyl,35 ± 2,-55 ± 2
silyl,38 ± 2,-49 ± 2
chloro,40 ± 2,-60 ± 2
fluoro,41 ± 2,-61 ± 2
cyclobutyl,42 ± 2,-46 ± 2
dimethylamino,43 ± 3,-56 ± 3
hydroxy,50 ± 1,-52 ± 1